Computed activation energies (gas phase, no zero-point energy; ±0.4 kcal/mol)

ClCC=C1NN1

| product | barrier (kcal/mol) | kind |
|---|---|---|
| C=CC1=NN1.Cl | 34.7 | loss of hydrogen chloride |
| ClC/C=C1\[N-][NH2+]1 | 44.0 | [1,2] hydrogen shift |
| ClC[C@H]1[C@H]2NN12 | 72.6 |  |
| ClC[C@H]1[C@@H]2NN12 | 72.6 |  |

* * *

CN[C@H]([C@@H](N)Cl)C(C)(C)C

| product | barrier (kcal/mol) | kind |
|---|---|---|
| CNC(C=N)C(C)(C)C.Cl | 26.4 | loss of hydrogen chloride |
| C[NH2+][C-](C(N)Cl)C(C)(C)C | 79.2 |  |

* * *

CN1BC1N

| product | barrier (kcal/mol) | kind |
|---|---|---|
| C/N=C/BN | 26.0 |  |
| C=[N+]1[BH2-]C1N | 29.0 | [1,3] hydrogen shift |